Calculated reactions, lowest barriers found (gas phase, no zero-point energy; relative to separate molecules; closed-shell steps only; machine-learned potential)

product, reaction energy, barrier (kJ/mol)

Reactions of CN=C=C1C[C@@H](C)[C@H]1C=O
C/N=C1/C(=C/C=O)CC1C	-65 ± 3	176 ± 9
C/N=C1\OCC2=C1CC2C	-30 ± 3	223 ± 3
C=NC1=C2C[C@@H](C)[C@H]2CO1	-2 ± 3	353 ± 3

Reactions of C=C=N/C=C\N.COC1CON1
C=C(/N=C/CN)[C@@H]1ON[C@H]1OC	-122 ± 4	352 ± 4